Computed reactions, easiest found (electronic energies, gas phase; reactants and products apart; closed-shell steps only)

# C=CC(=C=O)C(N)O

| product | barrier (kJ/mol) | reaction energy (kJ/mol) | kind |
|---|---|---|---|
| C=CC(=C=O)C=O.N | 172 ± 2 | 24 ± 2 | loss of ammonia |
| C=CC=C=O.NC=O | 184 ± 2 | 0 ± 2 |  |
| CC=C=C=O.N=CO | 227 ± 2 | 105 ± 2 |  |
| C=CC1=C(O)NC1O | 283 ± 3 | 53 ± 2 |  |

* * *

# CC/C=N/OC=O

| product | barrier (kJ/mol) | reaction energy (kJ/mol) | kind |
|---|---|---|---|
| CCC#N.O=CO | 152 ± 2 | -148 ± 2 | loss of formic acid |
| C/C=C/NOC=O | 286 ± 2 | 39 ± 2 | [1,3] hydrogen shift |

* * *

# NC1CO/C(=C\C=S)C1

| product | barrier (kJ/mol) | reaction energy (kJ/mol) | kind |
|---|---|---|---|
| C=C(/C=C\S)OCC=N | 196 ± 3 | 89 ± 3 |  |
| NC1CSC=CC(=O)C1 | 262 ± 3 | -55 ± 3 | [1,5] shift of a group |
| N.S=C/C=C1/CC=CO1 | 313 ± 3 | 60 ± 3 | loss of ammonia |
| NC(C=O)C/C=C/C=S | 373 ± 9 | 29 ± 3 |  |
| C/C(=C/C=S)OCC=N | 418 ± 3 | 71 ± 3 |  |
| CO/C(=C\C=S)CC=N | 438 ± 3 | 81 ± 3 |  |

* * *

# CCC1(O)C(C)=CCN=C1C

| product | barrier (kJ/mol) | reaction energy (kJ/mol) | kind |
|---|---|---|---|
| CCc1c(C)ccnc1C.O | 232 ± 3 | -75 ± 3 | loss of water |
| C/C=N/C/C=C(/C)C(=O)CC | 387 ± 3 | 51 ± 3 |  |

* * *

# CC1(CO)C=CN=N1

| product | barrier (kJ/mol) | reaction energy (kJ/mol) | kind |
|---|---|---|---|
| Cc1ccnn1CO | 123 ± 2 | -116 ± 2 | [1,5] shift of a group |
| C=O.Cc1cc[nH]n1 | 131 ± 2 | -30 ± 2 | loss of formaldehyde |
| CC1=NN=CC1CO | 143 ± 2 | -20 ± 2 | [1,5] shift of a group |
| CC1C=NN=C1CO | 167 ± 2 | -19 ± 2 | [1,5] shift of a group |
| Cn1nccc1CO | 176 ± 2 | -91 ± 2 | [1,5] shift of a group |
| C=O.CC1=CCN=N1 | 178 ± 2 | 78 ± 2 | loss of formaldehyde |

* * *

# C=C(C)C(N)F.CNC(C)ON

| product | barrier (kJ/mol) | reaction energy (kJ/mol) | kind |
|---|---|---|---|
| CN[C@@H](CC[C@H](C)[C@@H](N)F)ON | 400 ± 4 | -86 ± 4 | addition |